Isomers by computed energy, eV (electronic energies, gas phase; best shapes found; machine-learned potential, ±0.03 eV)

isomer,energy
C=N/C(C)=C(/O)C(S)=C1CC1,0.00
CC1NCO/C1=C(\S)C1=CC1,0.22
C=NC(C)/C(O)=C(/S)C1=CC1,0.49

---

isomer,energy
N=C/C=C(/ON)[SiH](O)S,0.00
NOC1=CCNS[SiH]1O,0.33
NO[C@]12CCNS[Si@H]1O2,1.48